Computed reactions, easiest found (gas phase, no zero-point energy; ±0.5 kcal/mol)

**C=C(O)[C@@]1(C)C[C@H]1C**
1. C=CC/C(C)=C(\C)O; energy change -4 kcal/mol   Ea = 40 kcal/mol